Computed reactions and their energies (electronic energies, gas phase; reactants and products apart; closed-shell steps only; ±0.6 kcal/mol)

C[C@@H](CO)[C@@H](S)C[SiH3]
  C[C@H](S)[C@@H](C)CO[SiH3]   energy change -22.0 kcal/mol
  C/C(=C/C[SiH3])CO.S   energy change 19.0 kcal/mol  (loss of hydrogen sulfide)
  CC(/C=C/[SiH3])CO.S   energy change 20.1 kcal/mol  (loss of hydrogen sulfide)
  C[C@H](S[SiH3])[C@@H](C)CO   energy change -14.7 kcal/mol
  C=C(C)C(S)C[SiH3].O   energy change 10.1 kcal/mol  (loss of water)
  CC(C)C(S)C[SiH2]O   energy change -42.8 kcal/mol
  CC(CO)C(=S)C[SiH3].[H][H]   energy change 27.6 kcal/mol  (loss of hydrogen)
  CC(C=S)CO.C[SiH3]   energy change 18.1 kcal/mol
  C=O.CCC(S)C[SiH3]   energy change 19.2 kcal/mol  (loss of formaldehyde)

---

C[SiH2][C@@]1(O)CO[C@@H]1C
  C/C=C(\O)[SiH2]C.C=O   energy change 6.0 kcal/mol  (retro-[2+2] cycloaddition)
  COC(C)C(=O)[SiH2]C   energy change -8.9 kcal/mol

---

C/N=C1/OC1Cl.C=CCOPO
  C=N[C@@]1([C@H](C)COPO)O[C@H]1Cl   energy change -33.0 kcal/mol  (addition)

---

C[C@@H](F)N1C[C@@H]1C
  C=CN1CC1C.F   energy change 21.1 kcal/mol  (loss of hydrogen fluoride)
  C/C=N/C(C)CF   energy change -10.2 kcal/mol
  CCC/N=C(\C)F   energy change -16.2 kcal/mol
  C=CCNC(C)F   energy change -8.2 kcal/mol
  C=CF.CC1CN1   energy change 30.3 kcal/mol